Calculated reaction path (gas phase, no zero-point energy; ±3 kJ/mol)

CC(C)(Br)C1(O)C=CO1 → CC(C)(Br)/C(O)=C\C=O (ring opening)

Start (Å)
C -1.503 -1.194 0.378
C -0.296 -0.319 0.655
C 0.975 -1.140 0.762
Br -0.558 0.579 2.393
C -0.192 0.807 -0.369
O -1.413 1.406 -0.518
C 1.052 1.670 -0.390
C 1.383 1.056 -1.529
O 0.291 0.221 -1.674
H -2.425 -0.621 0.400
H -1.556 -1.988 1.119
H -1.388 -1.641 -0.612
H 0.855 -1.878 1.552
H 1.835 -0.519 0.995
H 1.150 -1.655 -0.181
H -1.294 2.181 -1.073
H 1.475 2.396 0.278
H 2.190 1.038 -2.244

Saddle point (Å), 62 kJ/mol above the start
C -1.532 -1.153 0.333
C -0.318 -0.313 0.673
C 0.947 -1.139 0.764
Br -0.588 0.480 2.492
C -0.229 0.942 -0.163
O -1.391 1.542 -0.281
C 0.988 1.630 -0.536
C 1.422 0.825 -1.550
O 0.563 -0.092 -1.843
H -2.449 -0.574 0.379
H -1.602 -1.987 1.029
H -1.399 -1.537 -0.678
H 0.835 -1.855 1.574
H 1.813 -0.515 0.963
H 1.093 -1.671 -0.173
H -1.253 2.349 -0.791
H 1.305 2.593 -0.171
H 2.376 0.872 -2.074

Product (Å), -60 kJ/mol from the start
C -1.658 -0.963 0.348
C -0.375 -0.265 0.779
C 0.800 -1.221 0.795
Br -0.607 0.313 2.665
C -0.198 1.007 -0.017
O -1.162 1.903 0.299
C 0.736 1.336 -0.939
C 1.752 0.547 -1.639
O 1.713 -0.638 -1.895
H -2.513 -0.298 0.420
H -1.828 -1.835 0.977
H -1.541 -1.292 -0.686
H 0.612 -1.981 1.549
H 1.725 -0.707 1.045
H 0.911 -1.696 -0.175
H -1.094 2.659 -0.292
H 0.715 2.370 -1.276
H 2.592 1.156 -2.013

Bond lengths, start to saddle to product (Å; atoms in order): C5–O9 1.51, 2.13, 3.14


CC(=O)[NH+]1CC1CC#N → CC1=[NH+]C(CC#N)CO1 ([1,3] shift of a group)

Start (Å)
C -0.638 0.651 -1.288
N -0.050 0.330 0.057
C -0.580 -0.745 -0.852
C 0.429 -1.732 -1.402
C 1.730 -1.079 -1.518
N 2.674 -0.414 -1.474
H -1.582 1.169 -1.208
H 0.097 1.025 -1.985
H 0.967 0.403 0.096
H -1.497 -1.157 -0.453
H 0.084 -2.078 -2.376
H 0.511 -2.600 -0.749
C 0.022 1.155 2.410
C -0.837 0.694 1.291
O -2.012 0.574 1.219
H 0.603 2.022 2.097
H 0.719 0.364 2.692
H -0.607 1.413 3.255

Saddle point (Å), 150 kJ/mol above the start
C -0.944 0.524 -1.344
N 0.168 0.025 0.349
C -0.491 -0.721 -0.740
C 0.526 -1.553 -1.519
C 1.662 -0.725 -1.919
N 2.511 0.028 -2.140
H -1.976 0.838 -1.355
H -0.186 1.166 -1.781
H 1.181 0.017 0.409
H -1.296 -1.338 -0.353
H 0.046 -1.990 -2.392
H 0.870 -2.369 -0.882
C -0.039 1.000 2.600
C -0.621 0.749 1.248
O -1.707 1.120 0.861
H 0.799 1.692 2.495
H 0.332 0.080 3.046
H -0.797 1.453 3.228

Product (Å), -123 kJ/mol from the start
C -1.362 0.310 -0.849
N -0.042 -0.636 0.771
C -0.613 -0.996 -0.533
C 0.493 -1.334 -1.538
C 1.447 -0.228 -1.586
N 2.126 0.703 -1.494
H -2.432 0.241 -0.685
H -1.146 0.711 -1.834
H 0.512 -1.254 1.345
H -1.294 -1.836 -0.425
H 0.052 -1.496 -2.521
H 1.008 -2.252 -1.254
C 0.460 1.384 2.124
C -0.142 0.644 1.004
O -0.850 1.274 0.125
H 1.149 2.120 1.709
H 0.993 0.720 2.797
H -0.324 1.917 2.658

Changing bonds at start, saddle and product (Å; atoms numbered as listed): C1–N2 1.50, 2.09, 2.30; C1–O15 2.86, 2.41, 1.46